Easiest reactions found, calculated (gas phase, electronic energies; reactants and products apart; closed-shell steps only; machine-learned potential)

reaction, reaction energy, barrier (kJ/mol)
C=CC(=O)C(C)(S)CCC>>C=C.CCCC(C)=S.[C-]#[O+]  114 ± 3  271 ± 3
C=CC(=O)C(C)(S)CCC>>CC/C=C(/C)S.CC=C=O  109 ± 3  289 ± 3
C=CC(=O)C(C)(S)CCC>>C=C[C@@]1(O)S[C@@]1(C)CCC  34 ± 3  326 ± 3
C=CC(=O)C(C)(S)CCC>>C=C[C@@]1(O)S[C@]1(C)CCC  33 ± 3  330 ± 3
C=C(F)C(C#N)OCO>>C/C(F)=C\C#N.O=CO  -90 ± 3  184 ± 3
C=C(F)C(C#N)OCO>>C=C(F)C(O)C#N.C=O  71 ± 3  216 ± 3
C=C(F)C(C#N)OCO>>C[C@@]1(F)OCO[C@H]1C#N  -87 ± 3  234 ± 3
C=C(F)C(C#N)OCO>>C=C(F)C=C=N.O=CO  25 ± 3  235 ± 3
C=C(F)C(C#N)OCO>>C[C@@]1(F)OCO[C@@H]1C#N  -83 ± 3  251 ± 3
C=C(F)C(C#N)OCO>>C=C=C(C#N)OCO.F  99 ± 3  334 ± 3
C=C(F)C(C#N)OCO>>N#C[C@@H]1OCOC[C@H]1F  -45 ± 3  349 ± 3
C=C(F)C(C#N)OCO>>C#CC(C#N)OCO.F  128 ± 3  349 ± 3
C#C/C=C\OC.FC1=CC(Cl)O1>>CO[C@@H]1C=C=C[C@@H]2[C@@H](Cl)O[C@@]21F  -131 ± 4  126 ± 4
C=C(NC)C(=O)/C(Br)=C/CC>>C=C(NC)/C(O)=C(\Br)C1CC1  88 ± 3  247 ± 3
C=C(NC)C(=O)/C(Br)=C/CC>>CC/C=C(Br)/C(O)=C1\CN1C  152 ± 3  295 ± 3
C=C(NC)C(=O)/C(Br)=C/CC>>CC/C=C(\Br)C(=O)/C(C)=N\C  8 ± 3  297 ± 3
O=C1OON1O>>O=C=O.O=NO  -394 ± 2  45 ± 9
O=C1OON1O>>O=NC(=O)OO  -54 ± 2  176 ± 2
C=C(CCO)C(=O)OCC>>C=C(C)C(=O)OCC.C=O  80 ± 2  196 ± 2
C=C(CCO)C(=O)OCC>>C=C.C=C(CCO)C(=O)O  77 ± 2  224 ± 2
C=C(CCO)C(=O)OCC>>CCOC(=O)C1CCOC1  -23 ± 2  285 ± 2
C=C(CCO)C(=O)OCC>>CCOC(=O)C1(C)CCO1  40 ± 2  300 ± 2